[R]C=C with vinyl alcohol (addition): computed barriers against R (gas phase, no zero-point energy; relative to separate molecules; lowest routes found; from a machine-learned potential)

R = cyclobutyl: C=CC1CCC1.C=CO → O=CCCCC1CCC1

barrier, reaction energy (kJ/mol)
R = H, 114 ± 1, -146 ± 1
R = allyl, 121 ± 2, -137 ± 1
R = bromo, 116 ± 2, -152 ± 2
R = carboxy, 91 ± 1, -141 ± 1
R = hydroxy, 145 ± 1, -124 ± 1
R = cyanomethyl, 119 ± 2, -140 ± 2
R = cyclobutyl, 129 ± 2, -133 ± 2
R = amino, 145 ± 2, -118 ± 2
R = methylthio, 120 ± 2, -126 ± 2
R = ethyl, 122 ± 1, -136 ± 1